Lowest calculated barriers found (gas phase, no zero-point energy; reactants and products apart; closed-shell steps only; machine-learned potential)

Start: CCN(O)[C@@H](ON)[C@H](C)O

| product | barrier (eV) | reaction energy (eV) |
|---|---|---|
| C/C=N/[C@@H](ON)[C@H](C)O.O | 2.57 ± 0.03 | -1.14 ± 0.03 |
| CC/N=C(\ON)C(C)O.O | 3.07 ± 0.03 | -1.28 ± 0.03 |
| C/C=N/O.CC(O)CON | 4.02 ± 0.03 | 0.56 ± 0.03 |

Start: CSC(C)SC(C)=C=S

| product | barrier (eV) | reaction energy (eV) |
|---|---|---|
| C[C@@H]1SC[C@](C)(C=S)S1 | 2.16 ± 0.09 | -0.83 ± 0.03 |
| C=CSC.CC(=S)C=S | 2.20 ± 0.03 | 0.82 ± 0.03 |
| CS[C@@H]1C[C@H]2S[C@@]2(C)S1 | 2.39 ± 0.03 | -0.91 ± 0.03 |
| CSSC(C)C(C)=C=S | 2.71 ± 0.03 | -0.30 ± 0.03 |
| CC=C=S.CSC(C)=S | 2.82 ± 0.03 | 0.53 ± 0.03 |
| C=CSC(C)=C=S.CS | 2.92 ± 0.09 | 1.13 ± 0.03 |

Start: CC[C@@]1([SiH3])C[C@H]1C(C)=O

| product | barrier (eV) | reaction energy (eV) |
|---|---|---|
| C/C=C(/[SiH3])C/C=C(/C)O | 1.64 ± 0.03 | 0.23 ± 0.03 |
| CC/C([SiH3])=C(/C)C(C)=O | 3.20 ± 0.03 | -0.11 ± 0.03 |
| C/C=C(/[SiH3])C(C)C(C)=O | 3.45 ± 0.09 | -0.16 ± 0.03 |

Start: C#CCl.NCC(F)C=O

| product | barrier (eV) | reaction energy (eV) |
|---|---|---|
| C=C(Cl)O/C=C(/F)CN | 1.82 ± 0.03 | -1.23 ± 0.03 |
| C=C(Cl)O/C=C(\F)CN | 1.86 ± 0.03 | -1.20 ± 0.03 |
| NC/C(F)=C/O/C=C/Cl | 1.95 ± 0.03 | -1.13 ± 0.03 |